Easiest reactions found, calculated (gas phase, electronic energies; reactants and products apart; machine-learned potential, ±3 kJ/mol)

O=C(C=S)CO.O=CNC(Cl)Cl

| product | reaction energy (kJ/mol) | barrier (kJ/mol) |
|---|---|---|
| O/C=C(/C=S)OC(O)NC(Cl)Cl | 16 | 144 |
| O=C(C=S)COC(O)NC(Cl)Cl | 4 | 171 |
| O=C(CO)C(S)O/C=N\C(Cl)Cl | 9 | 191 |
| OCC(O)(C=S)O/C=N\C(Cl)Cl | 11 | 192 |

CC(=O)OC(=O)Cc1ccc(C#N)cc1

| product | reaction energy (kJ/mol) | barrier (kJ/mol) |
|---|---|---|
| CC(=O)O.N#Cc1ccc(C=C=O)cc1 | 91 | 145 |
| C=C=O.N#Cc1ccc(CC(=O)O)cc1 | 108 | 162 |

C=C(C)ON(C)C(=O)Br

| product | reaction energy (kJ/mol) | barrier (kJ/mol) |
|---|---|---|
| C/N=C(\Br)OCC(C)=O | -119 | 119 |
| C=NC(=O)Br.CC(C)=O | -100 | 143 |
| C/N=C(/Br)OCC(C)=O | -94 | 150 |
| C/N=C(\Br)OC1(C)CO1 | -31 | 198 |
| C#CC.CN(O)C(=O)Br | 136 | 316 |

C=C(OC)C1(P)[BH2-]/[N+]1=C(\N)O

| product | reaction energy (kJ/mol) | barrier (kJ/mol) |
|---|---|---|
| BN(C(N)=O)/C(P)=C(\C)OC | -117 | 62 |
| C=C(OC)C(=P)[BH2-]/[NH+]=C(/N)O | -57 | 186 |
| C=COC.NC(=O)[N+]1=C(P)[BH2-]1 | 101 | 256 |